Calculated reactions and barriers (electronic energies, gas phase; reactants and products apart; closed-shell steps only)

CO[C@@H:1]([Cl:2])[C@H:3]1CCCB1C → CO/[CH:1]=[C:3]1\CCCB1C.[ClH:2] (loss of hydrogen chloride): broken C1-Cl2, C3-H4; formed Cl2-H4; barrier 32.3 ± 0.7 kcal/mol   reaction energy 14.2 ± 0.7 kcal/mol

C[O:1][C@@H:2](Cl)[C@H:3]1CCC[B:4]1C → C[B:4]1CCC[CH:3]=[C:2]1Cl.C[OH:1] (loss of methanol): broken O1-C2, C2-H5, C3-B4; formed O1-H5, C2-B4; barrier 84.9 ± 0.7 kcal/mol   reaction energy 10.8 ± 0.7 kcal/mol

CO[C@@H](Cl)[C@@H:1]1B(C)C[CH2:3][CH2:2]1 → COC(Cl)[CH2:1]B(C)C[CH:3]=[CH2:2] (rearrangement): broken C1-C2, C3-H4; formed C1-H4; barrier 85.0 ± 2.1 kcal/mol   reaction energy 16.2 ± 0.7 kcal/mol

C[B-]1([CH:4]=[CH2:3])[NH2+]O1.O=C1C([SH:2])=[N:1]1 → C[B-]1([CH2:4][CH2:3][N:1]2C(=O)C2=[S:2])[NH2+]O1 (addition): broken S2-H5; formed N1-C3, H5-C4; barrier 20.4 ± 0.8 kcal/mol   reaction energy -30.4 ± 0.8 kcal/mol

C/[CH:1]=N/[C@@H:2]1COC[C@@H:3](C)[O:4]1 → C[CH2:1]/N=[CH:2]/COC[C:3](C)=[O:4] (rearrangement): broken C2-O4, C3-H5; formed C1-H5; barrier 62.0 ± 0.7 kcal/mol   reaction energy 4.6 ± 0.7 kcal/mol

C/C=N/[C@@H]1COC[C@@H:1]([CH3:2])[O:3]1 → C/C=N/C(COC[CH:1]=[CH2:2])[OH:3] (rearrangement): broken C1-O3, C2-H4; formed O3-H4; barrier 70.6 ± 0.7 kcal/mol   reaction energy 14.8 ± 0.7 kcal/mol

C/C=[N:1]/[C@@H:2]1COC[C@@H:3](C)[O:4]1 → C/C=[N:1]\[CH:3](C)COC[CH:2]=[O:4] (rearrangement): broken N1-C2, C3-O4; formed N1-C3; barrier 74.6 ± 0.7 kcal/mol   reaction energy 10.6 ± 0.7 kcal/mol

C/C=N/[C@H:1]1O[C@H](C)C[O:3][CH2:2]1 → C/C=N/[C:1](OC(C)C[OH:3])=[CH2:2] (rearrangement): broken C1-H4, C2-O3; formed O3-H4; barrier 86.6 ± 0.7 kcal/mol   reaction energy 6.2 ± 0.7 kcal/mol

C/C=N/[C@@H]1C[O:1][CH2:2][C@@H:3](C)O1 → C/C=N/C(C[OH:1])O[C:3](C)=[CH2:2] (rearrangement): broken O1-C2, C3-H4; formed O1-H4; barrier 88.4 ± 0.7 kcal/mol   reaction energy 7.3 ± 0.7 kcal/mol

C/C=N/[C@@H:1]1[CH2:2][O:3][CH2:4][C@@H:5](C)[O:6]1 → C/C=N/[CH:1]=[O:6].C[CH:5]=[CH2:4].[CH2:2]=[O:3] (fragmentation): broken C1-C2, O3-C4, C5-O6; barrier 96.2 ± 2.1 kcal/mol   reaction energy 34.9 ± 0.7 kcal/mol

C1NO[C:2]([OH:1])([F:3])S1 → C1NO[C:2](=[O:1])S1.[FH:3] (loss of hydrogen fluoride): broken O1-H4, C2-F3; formed F3-H4; barrier 30.9 ± 0.5 kcal/mol   reaction energy -4.5 ± 0.5 kcal/mol

O[C:1]1(F)[O:2]N[CH2:3][S:4]1 → O[C:1](F)=[S:4].[NH+]([O-:2])=[CH2:3] (retro-[3+2] cycloaddition): broken C1-O2, C3-S4; barrier 32.9 ± 0.5 kcal/mol   reaction energy 27.6 ± 0.5 kcal/mol

F[C:2]1([OH:1])SCN[O:3]1 → F[C:2](SCN[OH:3])=[O:1] (rearrangement): broken O1-H4, C2-O3; formed O3-H4; barrier 39.7 ± 0.5 kcal/mol   reaction energy -6.3 ± 0.5 kcal/mol

F[C:2]1([OH:1])ONC[S:3]1 → F[C:2](ONC[SH:3])=[O:1] (rearrangement): broken O1-H4, C2-S3; formed S3-H4; barrier 46.8 ± 0.5 kcal/mol   reaction energy -4.8 ± 0.5 kcal/mol

O[C:1]1(F)[O:2][NH:3][CH2:4][S:5]1 → O[C:1](F)=[O:2].[NH:3]=[CH:4][SH:5] (fragmentation): broken C1-S5, O2-N3, C4-H6; formed S5-H6; barrier 49.8 ± 2.1 kcal/mol   reaction energy -32.6 ± 0.5 kcal/mol